[1,3] hydrogen shift, calculated (gas phase, no zero-point energy; closed-shell steps only; from a machine-learned potential)

reaction energy, barrier in kJ/mol
- C#CCC(=O)CP(C)C → C#C/C=C(/O)CP(C)C: +22 ± 3, 261 ± 3
- CC(=O)CC(C)C → C/C(O)=C\C(C)C: +49 ± 1, 289 ± 1
- C=CCC(=O)CNC(C)=O → C=CCC(=O)CNC(=C)O: +109 ± 3, 292 ± 3
- COC(=O)CC(=O)COS(C)(=O)=O → C=S(=O)(O)OCC(=O)CC(=O)OC: +210 ± 4, 294 ± 4
- CCCC(=O)CC(C)C → CCC/C(O)=C/C(C)C: +45 ± 2, 303 ± 2
- COCCC(=O)CC(F)F → COC/C=C(\O)CC(F)F: +28 ± 3, 314 ± 3